Calculated reactions, lowest barriers found (electronic energies, gas phase; products apart; closed-shell steps only)

**NC1OC=NC(=S)C1=O**
- NC1S/C(=N/C=O)C1=O: energy change -0.2 ± 0.6 kcal/mol   barrier 16.0 ± 0.7 kcal/mol  ([1,5] shift of a group)
- N[C@@H]1OC=N[C@@]12SC2=O: energy change -1.0 ± 0.6 kcal/mol   barrier 43.9 ± 0.6 kcal/mol
- C=NC(=S)C(=O)C(N)=O: energy change -6.2 ± 0.6 kcal/mol   barrier 62.4 ± 0.6 kcal/mol

---

**CC(C)C1=COC(S)C1**
- CC(C)C(C=O)CC=S: energy change +3.0 ± 0.6 kcal/mol   barrier 37.9 ± 0.6 kcal/mol
- CC(C)/C(=C/O)CC=S: energy change +9.8 ± 0.6 kcal/mol   barrier 39.0 ± 0.6 kcal/mol
- CC(C)c1ccoc1.S: energy change +3.9 ± 0.6 kcal/mol   barrier 53.9 ± 0.7 kcal/mol  (loss of hydrogen sulfide)
- C/C(=C\OC=S)C(C)C: energy change +6.6 ± 0.6 kcal/mol   barrier 78.2 ± 0.6 kcal/mol

---

**CO/C(C)=C\CC=O**
- CO/C(C)=C\C=C\O: energy change +4.4 ± 0.3 kcal/mol   barrier 66.6 ± 0.3 kcal/mol  ([1,3] hydrogen shift)
- C=C(OC)[C@@H]1C[C@H]1O: energy change +15.1 ± 0.3 kcal/mol   barrier 66.8 ± 0.3 kcal/mol
- C=C=CCC=O.CO: energy change +33.1 ± 0.3 kcal/mol   barrier 81.0 ± 0.3 kcal/mol  (loss of methanol)